[2+2] cycloaddition, calculated (gas phase, no zero-point energy; relative to separate molecules; ±0.8 kcal/mol)

(barrier, reaction energy; kcal/mol)
NCSC1=CN1.OC=C=S>>NCS[C@@]12N[C@@H]1S/C2=C\O  12  -70
CC1=C(F)S1.N=CC1CC1>>C[C-]1[S+]2NC(C3CC3)C12F  23  0
FC1=C(Br)CO1.NCNC1=CN1>>NCN[C@@]12N[C@@H]1[C@@]1(F)OC[C@@]21Br  17  -74
C=C1OC1=C=O.C=NOC1CS1>>C=C1O[C@@]12C(=O)CN2O[C@@H]1CS1  11  -38